Calculated barriers for different R in [R]C1CC=CC(=O)C1 (gas phase, electronic energies; closed-shell steps only; lowest routes found)

R = dihydroxyboryl: O=C1C=CCC(B(O)O)C1 → O=C1[C@@H]2[C@H](B(O)O)CC[C@H]12

barrier, kJ/mol
C[Si](C)(C)C1CC=CC(=O)C1 → C[Si](C)(C)[C@H]1CC[C@H]2C(=O)[C@H]21: 371 ± 9
O=C1C=CCC(B(O)O)C1 → O=C1[C@@H]2[C@H](B(O)O)CC[C@H]12: 372 ± 9
O=C1C=CCC(CCl)C1 → O=C1[C@H]2[C@@H](CCl)CC[C@@H]12: 389 ± 9
COCC1CC=CC(=O)C1 → COC[C@H]1CC[C@H]2C(=O)[C@@H]12: 389 ± 9
O=C1C=CCC(C(F)F)C1 → O=C1[C@@H]2[C@H](C(F)F)CC[C@H]12: 393 ± 9